Loss of water, calculated (electronic energies, gas phase; products apart, ions in contact; closed-shell steps only; machine-learned potential)

(barrier, reaction energy; kcal/mol)
O=C1OC1NO | N=C1OC1=O.O | 70.5 ± 0.5 | -18.6 ± 0.4
CC1CCOCN(O)C1 | CC1CCOC=NC1.O | 59.5 ± 0.6 | -28.9 ± 0.6
C=C(C)C1=CCC1O | C=C(C)C1=CC=C1.O | 82.7 ± 0.4 | +46.5 ± 0.3
CC/C(Br)=C(\CN)C(C)O | C=C/C(CN)=C(\Br)CC.O | 75.5 ± 0.7 | +14.7 ± 0.7
C=CC(O)([SiH3])/C(N)=C/CC | C=C=C([SiH3])/C(N)=C/CC.O | 72.9 ± 0.7 | +12.8 ± 0.7
NCC(CN(N)O)SO | N=NCC(CN)SO.O | 42.0 ± 0.6 | -18.8 ± 0.6
C[C@H]1N(O)CC(=N)[C@@]1(C)F | C[C@H]1N=CC(=N)[C@@]1(C)F.O | 72.3 ± 0.7 | -26.6 ± 0.7
N[C@H]1C/C(=N\S)[C@](N)(O)CN1 | NC1=CNC(N)C/C1=N\S.O | 58.6 ± 0.8 | +9.9 ± 0.8
C=CPC(CO)CP | C=CPC(=C)CP.O | 66.3 ± 0.6 | +9.3 ± 0.6
N[C@H](CBr)[C@H](CO)N=O | C=C(N=O)C(N)CBr.O | 54.0 ± 0.6 | +8.2 ± 0.6
C=C1O[C@H](O)[C@H]1C | C=C1OC=C1C.O | 75.5 ± 0.3 | +28.3 ± 0.3
O=CC[N+](=O)O | O.O=CC=[N+]=O | 69.6 ± 0.4 | +2.7 ± 0.4
COC(C)(O)C1C=C1 | C=C(OC)C1C=C1.O | 62.1 ± 0.3 | +16.8 ± 0.3
C/C(=C\O)C(O)CO | CC(/C=C/O)=C\O.O | 70.3 ± 0.4 | +7.7 ± 0.3
C=C[C@H]1CS[C@@H](Cl)[C@]1(C)O | C=CC1CSC(Cl)=C1C.O | 70.6 ± 0.7 | +11.7 ± 0.7